Computed reactant, transition state and product (gas phase, electronic energies; ±0.7 kcal/mol)

F.[N-]=C=NCc1ccc(Cl)cc1 → [NH-]/C(F)=N/Cc1ccc(Cl)cc1 (addition)

Start (Å)
C -0.874 -1.444 0.265
N -0.466 -1.561 1.643
C -0.931 -0.675 2.448
N -1.303 0.115 3.246
C 0.046 -0.596 -0.594
C 0.755 0.471 -0.043
C 1.563 1.279 -0.836
C 1.674 1.003 -2.192
Cl 2.688 2.007 -3.196
C 0.996 -0.060 -2.766
C 0.184 -0.849 -1.959
H -0.903 -2.443 -0.182
H -1.887 -1.027 0.157
H -2.047 0.899 4.388
H 0.664 0.665 1.016
H 2.102 2.113 -0.410
H 1.111 -0.270 -3.820
H -0.350 -1.683 -2.399
F -2.510 1.378 5.097

Saddle point (Å), 26.7 kcal/mol above the start
C -1.361 -0.923 0.335
N -0.666 -1.801 1.253
C -0.602 -1.532 2.468
N -0.495 -1.905 3.655
C -0.373 -0.134 -0.488
C -0.041 1.173 -0.132
C 0.879 1.899 -0.884
C 1.482 1.297 -1.979
Cl 2.643 2.199 -2.921
C 1.192 -0.011 -2.338
C 0.256 -0.714 -1.587
H -1.963 -1.539 -0.341
H -2.009 -0.230 0.870
H -0.110 -1.153 4.210
H -0.471 1.571 0.779
H 1.137 2.913 -0.618
H 1.691 -0.464 -3.183
H 0.026 -1.740 -1.846
F -0.702 0.419 2.606

Product (Å), 20.9 kcal/mol from the start
C -1.468 -0.892 0.316
N -0.856 -1.774 1.277
C -0.536 -1.286 2.440
N 0.038 -1.836 3.458
C -0.437 -0.119 -0.480
C -0.082 1.185 -0.139
C 0.893 1.878 -0.850
C 1.520 1.252 -1.917
Cl 2.737 2.116 -2.824
C 1.198 -0.048 -2.278
C 0.222 -0.721 -1.553
H -2.038 -1.506 -0.390
H -2.166 -0.174 0.759
H 0.107 -1.142 4.193
H -0.563 1.650 0.711
H 1.167 2.889 -0.581
H 1.704 -0.517 -3.109
H -0.030 -1.742 -1.814
F -0.896 0.111 2.639

Bond lengths, start to saddle to product (Å; atoms in order): H14–F19 0.97, 2.32, 2.23; C3–F19 3.70, 1.96, 1.46; N4–H14 1.57, 1.01, 1.01


C#CC#CNC#CC → CC1=C=[NH+][C-]=C=C=C1 (ring closure (ring of 7))

Start (Å)
C -3.433 -0.946 3.076
C -2.593 -1.009 2.208
C -1.645 -1.081 1.223
C -0.815 -1.142 0.343
N 0.110 -1.223 -0.623
C 0.874 -0.166 -0.993
C 1.557 0.768 -1.319
C 2.391 1.902 -1.706
H -4.168 -0.884 3.839
H 0.167 -2.071 -1.159
H 3.109 1.595 -2.464
H 1.790 2.712 -2.117
H 2.944 2.284 -0.851

Saddle point (Å), 58.2 kcal/mol above the start
C -1.235 0.307 0.990
C -1.184 -0.887 1.400
C -0.561 -1.973 0.897
C -0.202 -2.439 -0.204
N 0.375 -1.793 -1.267
C 0.448 -0.451 -1.098
C 0.212 0.545 -0.354
C 0.806 1.861 -0.007
H -1.800 1.217 0.976
H 0.556 -2.237 -2.147
H 1.617 2.107 -0.688
H 0.059 2.653 -0.048
H 1.199 1.830 1.008

Product (Å), 39.7 kcal/mol from the start
C -1.175 0.380 0.674
C -1.203 -0.878 1.184
C -0.585 -1.926 0.801
C -0.010 -2.672 -0.132
N 0.268 -1.655 -1.173
C 0.311 -0.359 -1.047
C 0.036 0.591 -0.123
C 0.891 1.801 0.081
H -1.889 1.169 0.862
H 0.343 -2.043 -2.101
H 1.712 1.824 -0.630
H 0.297 2.708 -0.037
H 1.291 1.798 1.095

Changing bonds at start, saddle and product (Å; atoms numbered as listed): C1–C7 6.87, 1.99, 1.47


C=NC(N)/N=C\C → C=C[N-]C([NH3+])N=C ([1,5] hydrogen shift)

Start (Å)
C -2.660 0.235 0.468
N -1.691 -0.148 1.191
C -0.336 -0.117 0.640
N 0.548 0.636 1.510
N -0.265 0.460 -0.689
C 0.757 0.193 -1.398
C 1.930 -0.669 -1.025
H -3.655 0.215 0.899
H -2.536 0.585 -0.554
H -0.006 -1.160 0.640
H 0.286 1.614 1.447
H 0.370 0.351 2.466
H 0.784 0.664 -2.378
H 1.605 -1.654 -0.693
H 2.470 -0.213 -0.198
H 2.598 -0.793 -1.873

Saddle point (Å), 38.2 kcal/mol above the start
C -2.659 0.379 0.496
N -1.650 -0.006 1.166
C -0.438 -0.261 0.411
N 0.683 0.363 1.199
N -0.379 0.282 -0.897
C 0.795 0.115 -1.471
C 1.926 -0.533 -0.923
H -3.581 0.566 1.034
H -2.617 0.529 -0.580
H -0.258 -1.342 0.453
H 0.468 1.343 1.333
H 0.822 -0.082 2.098
H 0.917 0.658 -2.406
H 1.767 -1.459 -0.372
H 1.577 0.178 0.433
H 2.827 -0.532 -1.519

Product (Å), 34.5 kcal/mol from the start
C -2.658 0.319 0.447
N -1.638 -0.029 1.120
C -0.427 -0.225 0.347
N 0.677 0.417 1.349
N -0.317 0.410 -0.849
C 0.831 0.113 -1.518
C 1.883 -0.678 -1.153
H -3.590 0.472 0.979
H -2.611 0.471 -0.628
H -0.162 -1.293 0.388
H 0.394 1.384 1.469
H 0.744 -0.045 2.249
H 0.919 0.629 -2.469
H 1.884 -1.314 -0.274
H 1.557 0.371 0.824
H 2.713 -0.803 -1.831

Bond lengths, start to saddle to product (Å; atoms in order): C7–H15 1.09, 1.57, 2.26; N4–H15 2.71, 1.19, 1.03